Loss of carbon dioxide, calculated (electronic energies, gas phase; relative to separate molecules; closed-shell steps only; machine-learned potential)

(barrier; kJ/mol)
O=C(O)Cc1cccnc1 → C=C1C=CC=NC1.O=C=O: 248 ± 3
O=C(O)Cc1cccnc1C(F)F → Cc1cccnc1C(F)F.O=C=O: 317 ± 4
O=C(O)CC1=CCC1.c1c[nH]cn1 → CC1=CCC1.O=C=O.c1c[nH]cn1: 186 ± 4
O=C(O)Cc1ncccc1CCl → Cc1ncccc1CCl.O=C=O: 309 ± 4
O=C(O)Cc1cccnc1CCl → C=C1C=CC=NC1CCl.O=C=O: 257 ± 4
Nc1ncccc1CC(=O)O → C=C1C=CC=NC1N.O=C=O: 302 ± 3
O=C(O)Cc1cccnc1CCl → Cc1cccnc1CCl.O=C=O: 312 ± 4
CCBOC=O → BCC.O=C=O: 165 ± 2
Nc1ncccc1CC(=O)O → O=C=O.[CH2-]c1cccnc1[NH3+]: 226 ± 3
CCC(C=N)(OC=O)C(C)=O → CCC(C=N)C(C)=O.O=C=O: 340 ± 3
O=C(O)c1cccnc1F → Fc1ccccn1.O=C=O: 299 ± 3
O=C(O)Cc1cccnc1F → C=C1CC=CN=C1F.O=C=O: 263 ± 3